Isomers by computed energy, kJ/mol (gas phase, no zero-point energy; best shapes found; from a machine-learned potential, ±1.8 kJ/mol)

isomer,energy
NC#C/N=C1/NCC1(F)[SiH3],0
NC([SiH3])=C=NC1=C(F)CN1,11
NC1=C=N[C@@H]2NC[C@@]2(F)[SiH2]1,23
N[C@@H]1[C]N=C2NC[C@@]2(F)[SiH2]1,48
[NH-]C=C=NC1=[NH+]CC1(F)[SiH3],75

isomer,energy
C=C(C=N)OC,0
C=NC(=C)OC,15
COC1(C)C=N1,92
COCC1=NC1,116
COC12CN1C2,145
CCC12CN1O2,215

isomer,energy
CC(=O)CC1CCC=C1C,0
C=C1[C@@H]2CC[C@H]1[C@](C)(O)C2,24
C=C(O)CC1CCC=C1C,51
C[C@]1(O)C[C@H]2CC=C[C@]21C,55

isomer,energy
FC(F)(F)C1OO1,0
FC1OOC1(F)F,6
[O-]/[O+]=C\C(F)(F)F,129